Calculated start, saddle point and product (gas phase, no zero-point energy; ±0.03 eV)

CSNC(=N)O/C=C/O → CSNC#N.O=CCO

Reactant (Å):
C 2.70 1.92 0.24
S 1.69 2.29 -1.19
N 0.81 0.87 -1.37
C -0.15 0.47 -0.47
N -0.54 1.17 0.51
O -0.56 -0.79 -0.83
C -1.69 -1.25 -0.19
C -1.60 -2.29 0.64
O -2.64 -2.91 1.25
H 3.29 2.82 0.43
H 3.37 1.09 0.05
H 2.06 1.72 1.10
H 1.17 0.15 -1.97
H -1.25 0.68 1.04
H -2.62 -0.77 -0.46
H -0.64 -2.73 0.88
H -3.46 -2.50 0.99

Transition state (Å), 1.84 eV above it:
C 2.87 1.79 0.12
S 1.66 2.41 -1.05
N 0.66 1.05 -1.25
C -0.12 0.63 -0.26
N -0.66 0.75 0.80
O -0.52 -1.13 -1.08
C -1.57 -1.54 -0.51
C -1.64 -1.71 0.87
O -2.81 -2.11 1.51
H 3.54 2.62 0.33
H 3.45 0.97 -0.31
H 2.38 1.48 1.04
H 0.89 0.36 -1.94
H -1.33 -0.32 0.99
H -2.53 -1.51 -1.07
H -0.76 -2.03 1.41
H -3.56 -1.75 1.03

Product (Å), at 0.01 eV:
C 2.10 1.89 0.27
S 1.13 2.65 -1.03
N -0.07 1.48 -1.29
C -0.96 1.25 -0.32
N -1.73 1.03 0.52
O -0.15 -1.42 -1.50
C -0.93 -1.87 -0.69
C -0.65 -1.96 0.79
O -1.82 -1.72 1.54
H 2.89 2.61 0.51
H 2.55 0.96 -0.06
H 1.49 1.74 1.16
H 0.20 0.63 -1.78
H 0.16 -1.28 1.04
H -1.92 -2.25 -1.00
H -0.33 -2.98 1.01
H -2.03 -0.78 1.45

Bond lengths, start to saddle to product (Å; atoms in order): C4–O6 1.38, 1.98, 3.03; N5–H14 1.01, 1.27, 3.03; C8–H14 3.01, 1.43, 1.09